Isomers, calculated energies in eV (gas phase, electronic energies; best shapes found)

| isomer | energy |
|---|---|
| C=C(Cl)C(C)NC | 0.00 |
| CNC(C)/C=C\Cl | 0.13 ± 0.02 |
| C[C@H]1N(C)[C@]1(C)Cl | 0.32 ± 0.02 |
| C[C@H]1N(C)[C@@]1(C)Cl | 0.36 ± 0.02 |

| isomer | energy |
|---|---|
| N#CC(/C=C\N)=C\N | 0.00 |
| N#CC(/C=C/N)=C/N | 0.06 ± 0.02 |
| N#C/C=C/C(N)C=N | 0.58 ± 0.02 |
| N#CC1=C[C@H](N)[C@@H]1N | 0.95 ± 0.02 |
| N=C=C=CC(N)C=N | 2.24 ± 0.02 |

| isomer | energy |
|---|---|
| C=C1CC(=O)CC(C)C1=C | 0.00 |
| CC1CC(=O)CC2=C1CC2 | 0.35 ± 0.02 |
| C=C(C)C1=C(CC=O)CC1 | 1.17 ± 0.02 |
| C=CC1=C(CC(=C)O)CC1 | 1.46 ± 0.02 |
| C[C@H]1C[C@@]12CC/C2=C/C=O | 1.46 ± 0.02 |

| isomer | energy |
|---|---|
| CC[C@]1(C)S[C@]1(C)S | 0.00 |
| CCC(C)(S)C(C)=S | 0.01 ± 0.02 |
| CCC(CS)C(C)=S | 0.05 ± 0.02 |
| C=C(S)C(C)(S)CC | 0.15 ± 0.02 |

| isomer | energy |
|---|---|
| CC(=[OH+])C(C)=C=O | 0.00 |
| CC1CC=[O+]C1=O | 0.34 ± 0.01 |
| C/[O+]=C(/C)C=C=O | 0.47 ± 0.01 |
| CC(=O)C(C)C#[O+] | 0.65 ± 0.01 |
| C=C(O)C(C)C#[O+] | 0.94 ± 0.01 |
| C=CC(=O)C(C)=[OH+] | 1.03 ± 0.01 |
| CC(C=O)C1=[O+]C1 | 2.56 ± 0.01 |

| isomer | energy |
|---|---|
| C#C/N=C(\C)C(=C)C | 0.00 |
| C#C/N=C(/C)C(=C)C | 0.21 ± 0.02 |
| C=C=NCC(C)=C=C | 0.50 ± 0.03 |
| C=C1CN2C(=C)C12C | 0.86 ± 0.02 |
| C#CN1CC(C)=C1C | 0.89 ± 0.02 |